Computed reactant, transition state and product (electronic energies, gas phase; from a machine-learned potential, ±3 kJ/mol)

O=C=CSC(=O)NC=O → O=C=CSC(=O)/N=C/O ([1,3] hydrogen shift)

Reactant (Å):
O 1.538 1.841 3.122
C 1.363 1.934 1.986
C 1.188 2.020 0.679
S 1.418 0.563 -0.240
C -0.246 -0.117 -0.205
O -1.168 0.367 0.391
N -0.323 -1.277 -0.953
C -1.496 -2.003 -1.099
O -1.548 -3.012 -1.753
H 0.861 2.944 0.235
H 0.493 -1.628 -1.431
H -2.337 -1.558 -0.564

Transition state (Å), 192 kJ/mol above it:
O 1.795 1.919 3.159
C 1.508 1.986 2.042
C 1.209 2.049 0.757
S 1.383 0.589 -0.176
C -0.293 -0.023 -0.150
O -1.219 0.500 0.413
N -0.372 -1.195 -0.893
C -1.469 -1.896 -1.108
O -1.154 -2.899 -1.815
H 0.844 2.971 0.338
H -0.019 -2.248 -1.639
H -2.470 -1.677 -0.757

Product (Å), at +48 kJ/mol:
O 1.474 2.049 3.264
C 1.277 2.128 2.128
C 1.081 2.201 0.825
S 1.415 0.773 -0.118
C -0.177 -0.019 -0.129
O -1.155 0.382 0.445
N -0.063 -1.185 -0.921
C -1.158 -1.814 -1.095
O -1.210 -2.926 -1.810
H 0.689 3.107 0.393
H -0.313 -3.108 -2.119
H -2.120 -1.513 -0.695

Changing bonds at start, saddle and product (Å; atoms numbered as listed): N7–H11 1.01, 1.34, 2.28; O9–H11 2.49, 1.32, 0.97


CCC(=C=O)C(C)(S)Cl → CCC(=C=O)C(C)=S.Cl (loss of hydrogen chloride)

Reactant (Å):
C -0.029 -2.010 1.335
C 0.940 -1.109 0.577
C 0.271 -0.231 -0.461
C -0.082 -0.752 -1.618
O -0.396 -1.240 -2.628
C 0.010 1.227 -0.236
C -0.733 1.889 -1.385
S -0.973 1.552 1.263
Cl 1.619 2.067 -0.066
H -0.819 -1.428 1.805
H 0.493 -2.575 2.107
H -0.500 -2.722 0.657
H 1.468 -0.443 1.261
H 1.712 -1.714 0.101
H -0.170 1.765 -2.308
H -1.719 1.438 -1.497
H -0.846 2.952 -1.186
H -0.101 1.029 2.132

Transition state (Å), 114 kJ/mol above it:
C -0.245 -2.146 1.175
C 0.782 -1.148 0.655
C 0.204 -0.223 -0.395
C 0.381 -0.582 -1.689
O 0.549 -0.931 -2.762
C -0.399 1.013 -0.187
C -0.985 1.817 -1.295
S -0.773 1.572 1.423
Cl 2.154 1.988 0.270
H -1.109 -1.630 1.590
H 0.195 -2.760 1.959
H -0.588 -2.807 0.381
H 1.172 -0.506 1.442
H 1.647 -1.662 0.235
H -0.852 1.368 -2.278
H -2.051 1.959 -1.107
H -0.507 2.795 -1.277
H 0.569 1.577 1.711

Product (Å), at -13 kJ/mol:
C -0.351 -2.165 1.127
C 0.701 -1.171 0.651
C 0.168 -0.226 -0.403
C 0.465 -0.476 -1.681
O 0.733 -0.704 -2.778
C -0.643 0.930 -0.129
C -1.119 1.739 -1.306
S -0.993 1.388 1.413
Cl 2.655 2.106 0.965
H -1.220 -1.641 1.519
H 0.053 -2.794 1.919
H -0.674 -2.810 0.310
H 1.044 -0.556 1.484
H 1.573 -1.697 0.260
H -1.554 1.102 -2.078
H -1.853 2.470 -0.986
H -0.270 2.268 -1.748
H 1.430 1.930 1.316

Changing bonds at start, saddle and product (Å; atoms numbered as listed): C6–Cl9 1.82, 2.77, 3.67; S8–H18 1.34, 1.37, 2.48; Cl9–H18 2.98, 2.18, 1.29


C=C1C(=N)C(Br)(Br)N1C → C=C(Br)C(=N)/C(Br)=N/C

Reactant (Å):
C -0.724 -2.046 -0.333
C -0.483 -0.739 -0.328
C -1.246 0.506 -0.607
N -2.361 0.770 -1.117
C -0.058 1.272 0.003
Br -0.518 1.995 1.775
Br 0.748 2.680 -1.048
N 0.640 0.041 0.027
C 1.740 -0.313 0.879
H -1.685 -2.398 -0.670
H 0.018 -2.762 -0.009
H -2.527 1.777 -1.135
H 1.428 -0.374 1.926
H 2.525 0.435 0.781
H 2.133 -1.275 0.562

Transition state (Å), 213 kJ/mol above it:
C -1.058 -1.931 0.118
C -0.846 -0.623 0.277
C -1.228 0.484 -0.649
N -2.319 0.786 -1.196
C 0.164 1.034 -0.646
Br -0.954 0.255 2.430
Br 0.868 2.556 -1.428
N 0.704 0.182 0.126
C 2.006 0.059 0.713
H -1.833 -2.213 -0.582
H -0.598 -2.681 0.741
H -2.215 1.603 -1.796
H 1.870 0.097 1.793
H 2.650 0.868 0.375
H 2.421 -0.906 0.430

Product (Å), at -37 kJ/mol:
C -1.982 -1.963 0.313
C -1.484 -0.783 0.660
C -1.125 0.268 -0.327
N -1.999 0.640 -1.171
C 0.294 0.751 -0.283
Br -1.264 -0.299 2.473
Br 0.599 2.423 -1.244
N 1.182 0.089 0.289
C 2.576 0.446 0.343
H -2.111 -2.189 -0.736
H -2.261 -2.700 1.050
H -1.608 1.351 -1.791
H 2.844 0.593 1.388
H 2.812 1.341 -0.231
H 3.154 -0.398 -0.028

Bond lengths, start to saddle to product (Å; atoms in order): C2–N8 1.41, 1.75, 2.83; C5–Br6 1.97, 3.36, 3.34; C2–Br6 3.45, 2.33, 1.89